Loss of acetic acid: 4 computed examples (gas phase, no zero-point energy; products apart; closed-shell steps only)

barrier, reaction energy in eV
CC(=O)O/C=C/CC=O | C#CCC=O.CC(=O)O | 2.65 ± 0.02 | 1.18 ± 0.02
COC(=O)/C=C/C(C=O)OC(C)=O | CC(=O)O.COC(=O)C=C=CC=O | 2.74 ± 0.02 | 0.97 ± 0.02
CC/C=C/C(C=O)OC(C)=O | CC(=O)O.CCC=C=CC=O | 2.75 ± 0.02 | 0.90 ± 0.02
COCCOCOCC(=O)O | CC(=O)O.COCCOC=O | 5.17 ± 0.09 | -0.65 ± 0.02